Easiest reactions found, calculated (gas phase, no zero-point energy; products in contact)

Reactions of COC(C)([O-])Cc1ccc(C#N)cc1
→ COC(C)(O)Cc1[c-]cc(C#N)cc1: barrier 0.97 ± 0.04 eV, energy change 0.95 ± 0.04 eV
→ COC(C)(O)[CH-]c1ccc(C#N)cc1: barrier 1.57 ± 0.04 eV, energy change 0.24 ± 0.04 eV
→ [CH2-]C(O)(Cc1ccc(C#N)cc1)OC: barrier 2.07 ± 0.04 eV, energy change 1.52 ± 0.04 eV
→ C=C(C)OC.N#Cc1ccc([O-])cc1: barrier 2.23 ± 0.04 eV, energy change 0.01 ± 0.04 eV

---

Reactions of COC([O-])(CCF)CC(C)(C)C
→ C=C.COC(=O)CC(C)(C)C.[F-]: barrier 1.15 ± 0.04 eV, energy change -0.27 ± 0.04 eV
→ C=CC([O-])(CC(C)(C)C)OC.F: barrier 1.91 ± 0.04 eV, energy change -0.59 ± 0.04 eV

---

Reactions of COC(C)([O-])CCCO
→ COC(C)(O)[CH-]CCO: barrier 2.17 ± 0.02 eV, energy change 1.37 ± 0.02 eV
→ [CH2-]C(O)(CCCO)OC: barrier 2.44 ± 0.02 eV, energy change 1.78 ± 0.02 eV
→ COC1(C)CCCO1.[OH-]: barrier 3.61 ± 0.02 eV, energy change 0.92 ± 0.02 eV
→ COC(C)(C)OCC[O-]: barrier 4.15 ± 0.02 eV, energy change 1.27 ± 0.02 eV

---

Reactions of COC(C)([O-])CC(N)=O
→ COC(C)(O)CC(=N)[O-]: barrier 0.07 ± 0.03 eV, energy change -0.08 ± 0.03 eV
→ C=C(N)[O-].COC(C)=O: barrier 0.85 ± 0.03 eV, energy change 0.70 ± 0.03 eV
→ COC(C)(O)/C=C(\N)[O-]: barrier 1.84 ± 0.03 eV, energy change 0.79 ± 0.03 eV
→ COC(C)([O-])CC(=N)O: barrier 2.12 ± 0.03 eV, energy change 0.78 ± 0.03 eV
→ [CH2-]C(O)(CC(N)=O)OC: barrier 2.23 ± 0.03 eV, energy change 1.77 ± 0.03 eV
→ C=C(C)OC.NC(=O)[O-]: barrier 2.39 ± 0.03 eV, energy change 0.13 ± 0.03 eV